Lowest calculated barriers found (gas phase, no zero-point energy; reactants and products apart; closed-shell steps only)

Reactant: CC1=C(Br)C(O)SC1
Product: C/C(CS)=C(\Br)C=O
Reaction energy: 45 ± 2 kJ/mol
Barrier: 214 ± 2 kJ/mol

Reactant: CC1=C(Br)C(O)SC1
Product: C=C(C)[C@@]1(Br)S[C@H]1O
Reaction energy: 77 ± 2 kJ/mol
Barrier: 250 ± 2 kJ/mol

Reactant: CC1=C(Br)C(O)SC1
Product: Cc1cscc1Br.O
Reaction energy: -21 ± 2 kJ/mol
Barrier: 270 ± 3 kJ/mol

Reactant: CC1=C(Br)C(O)SC1
Product: CC1(O)CSC=C1Br
Reaction energy: 1 ± 2 kJ/mol
Barrier: 275 ± 2 kJ/mol

Reactant: CC1=C(Br)C(O)SC1
Product: C[C@@H]1CS[C@H]2O[C@@]12Br
Reaction energy: 75 ± 2 kJ/mol
Barrier: 311 ± 3 kJ/mol

Reactant: CC1=C(Br)C(O)SC1
Product: C=C1CSC=C1Br.O
Reaction energy: 56 ± 2 kJ/mol
Barrier: 349 ± 2 kJ/mol

---

Reactant: C=CP(F)C=O.NCOCCS
Product: C=C[PH](F)(C=O)SCCOCN
Reaction energy: -3 ± 4 kJ/mol
Barrier: 165 ± 4 kJ/mol

Reactant: C=CP(F)C=O.NCOCCS
Product: CC(NCOCCS)P(F)C=O
Reaction energy: -77 ± 4 kJ/mol
Barrier: 236 ± 4 kJ/mol

---

Reactant: CC[C@@H]1O[C@@]1(N)[C@H](S)C[SiH3]
Product: CC[C@H](O)C(=N)[C@H](S)C[SiH3]
Reaction energy: -43 ± 3 kJ/mol
Barrier: 140 ± 3 kJ/mol

Reactant: CC[C@@H]1O[C@@]1(N)[C@H](S)C[SiH3]
Product: CC[C@@H]1O[C@@]1(N)[C@@H](C)S[SiH3]
Reaction energy: -68 ± 3 kJ/mol
Barrier: 302 ± 3 kJ/mol

---

Reactant: CC(=O)C#CCl
Product: C=C(O)C#CCl
Reaction energy: 41 ± 2 kJ/mol
Barrier: 289 ± 2 kJ/mol

Reactant: CC(=O)C#CCl
Product: CC#CC(=O)Cl
Reaction energy: -56 ± 2 kJ/mol
Barrier: 292 ± 2 kJ/mol

Reactant: CC(=O)C#CCl
Product: CC(Cl)=C=C=O
Reaction energy: -36 ± 2 kJ/mol
Barrier: 345 ± 9 kJ/mol